Computed reactions, easiest found (gas phase, electronic energies; products apart; closed-shell steps only)

C=C/N=N/[C@H](C)[C@H](C)O
  C=CN/N=C(/C)C(C)O   Ea = 293 ± 3 kJ/mol, energy change -8 ± 3 kJ/mol  ([1,3] hydrogen shift)
  C=C/N=N/C(C)C=C.O   Ea = 312 ± 3 kJ/mol, energy change 70 ± 3 kJ/mol  (loss of water)
  C/C=N/N=C(/C)C(C)O   Ea = 382 ± 3 kJ/mol, energy change -51 ± 3 kJ/mol  ([1,5] hydrogen shift)
  C=C/N=N/CC.CC=O   Ea = 384 ± 3 kJ/mol, energy change 69 ± 3 kJ/mol  (loss of acetaldehyde)


CN[C@]1(CF)N[C@@]1(C)N
  CNC(N)(CF)C(C)=N   Ea = 186 ± 3 kJ/mol, energy change -63 ± 3 kJ/mol
  C=C(N)C(N)(CF)NC   Ea = 218 ± 3 kJ/mol, energy change -40 ± 3 kJ/mol
  CC1(N)N=C1CF.CN   Ea = 223 ± 3 kJ/mol, energy change 117 ± 3 kJ/mol  (loss of methylamine)


CN(N)CC/N=C(/P)Cl
  CN1CCN=C(P)N1.Cl   Ea = 111 ± 3 kJ/mol, energy change -1 ± 3 kJ/mol  (loss of hydrogen chloride)
  CN(N)CCN=C=P.Cl   Ea = 119 ± 3 kJ/mol, energy change 71 ± 3 kJ/mol  (loss of hydrogen chloride)
  CN(N)CCNC(=P)Cl   Ea = 199 ± 3 kJ/mol, energy change 8 ± 3 kJ/mol  ([1,3] hydrogen shift)
  CN(N)CC/N=C/PCl   Ea = 272 ± 3 kJ/mol, energy change -45 ± 3 kJ/mol


O=C=N/N=C1\CC1F
  O=C1C/C(=C/F)N=N1   Ea = 153 ± 2 kJ/mol, energy change -112 ± 2 kJ/mol  ([1,5] shift of a group)
  N#COCC(F)C#N   Ea = 176 ± 2 kJ/mol, energy change -135 ± 2 kJ/mol
  F.O=C=NN=C1C=C1   Ea = 291 ± 2 kJ/mol, energy change 82 ± 2 kJ/mol  (loss of hydrogen fluoride)


C#CSC(S)(C(=C)C)C(=O)Cl
  C/C(CC=C=S)=C(/S)C(=O)Cl   Ea = 80 ± 3 kJ/mol, energy change -89 ± 3 kJ/mol  ([3,3] sigmatropic shift)
  C/C(CC=C=S)=C(\S)C(=O)Cl   Ea = 86 ± 3 kJ/mol, energy change -87 ± 3 kJ/mol  ([3,3] sigmatropic shift)
  C=C(C)C(=S)C(=O)Cl.C=C=S   Ea = 117 ± 3 kJ/mol, energy change 1 ± 3 kJ/mol
  C#CSC1(C(=C)C)SC1=O.Cl   Ea = 177 ± 3 kJ/mol, energy change 79 ± 3 kJ/mol  (loss of hydrogen chloride)
  C#CS.C=C(C)C(=S)C(=O)Cl   Ea = 205 ± 3 kJ/mol, energy change 67 ± 3 kJ/mol
  C=C(C)C(S)=C=O.S=C=CCl   Ea = 215 ± 3 kJ/mol, energy change 63 ± 3 kJ/mol
  C#CSC1(C(=O)Cl)SC1(C)C   Ea = 224 ± 3 kJ/mol, energy change -30 ± 3 kJ/mol


C=C(C)CC(=S)C(=C)Br
  C=C(C)C1S/C1=C(/C)Br   Ea = 234 ± 9 kJ/mol, energy change 5 ± 3 kJ/mol


CN1NC1(C)O
  C[N-]/[NH+]=C(\C)O   Ea = 172 ± 2 kJ/mol, energy change 69 ± 2 kJ/mol  (ring opening)
  C/C(O)=[N+](\C)[NH-]   Ea = 177 ± 2 kJ/mol, energy change 16 ± 2 kJ/mol  (ring opening)
  C=NC(C)(N)O   Ea = 258 ± 9 kJ/mol, energy change -130 ± 2 kJ/mol
  CC1=NN1C.O   Ea = 284 ± 2 kJ/mol, energy change 112 ± 2 kJ/mol  (loss of water)
  CC(=N)N(C)O   Ea = 286 ± 9 kJ/mol, energy change -7 ± 2 kJ/mol


C/C=C(/CCl)NCN
  C=N.CCC(=N)CCl   Ea = 184 ± 2 kJ/mol, energy change 63 ± 2 kJ/mol
  C=N/C(=C\C)CCl.N   Ea = 202 ± 2 kJ/mol, energy change 56 ± 2 kJ/mol  (loss of ammonia)
  C/C=C(\N)CCl.C=N   Ea = 261 ± 2 kJ/mol, energy change 66 ± 2 kJ/mol


C[SiH2]C(O)=S
  C[SiH2]C(=O)S   Ea = 125 ± 1 kJ/mol, energy change 2 ± 1 kJ/mol  ([1,3] hydrogen shift)
  C[SiH]1SC1=O.[H][H]   Ea = 214 ± 1 kJ/mol, energy change 74 ± 1 kJ/mol  (loss of hydrogen)
  C.O=C1[SiH2]S1   Ea = 233 ± 2 kJ/mol, energy change 63 ± 1 kJ/mol  (loss of methane)
  C/[SiH]=C(/O)S   Ea = 255 ± 2 kJ/mol, energy change 145 ± 2 kJ/mol  ([1,3] hydrogen shift)
  CC1(O)[SiH2]S1   Ea = 309 ± 2 kJ/mol, energy change 26 ± 2 kJ/mol
  C[SiH]=C=S.O   Ea = 347 ± 2 kJ/mol, energy change 194 ± 1 kJ/mol  (loss of water)


C=C1CCOC1(O)CC
  C=C(CCO)C(=O)CC   Ea = 185 ± 2 kJ/mol, energy change 7 ± 2 kJ/mol
  CCC1=C(CO)CCO1   Ea = 258 ± 2 kJ/mol, energy change 21 ± 2 kJ/mol  ([1,3] shift of a group)
  C=C1CCO/C1=C\C.O   Ea = 259 ± 2 kJ/mol, energy change 65 ± 2 kJ/mol  (loss of water)
  CC[C@]12OCC[C@@]1(C)O2   Ea = 271 ± 2 kJ/mol, energy change 25 ± 2 kJ/mol
  CC/C(O)=C(\C)CC=O   Ea = 325 ± 2 kJ/mol, energy change 4 ± 2 kJ/mol
  C=CC(=C)C(O)(O)CC   Ea = 333 ± 2 kJ/mol, energy change 33 ± 2 kJ/mol
  C=CCCOC(=O)CC   Ea = 342 ± 2 kJ/mol, energy change -28 ± 2 kJ/mol
  C=C1CCOC1=O.CC   Ea = 345 ± 2 kJ/mol, energy change 1 ± 2 kJ/mol  (loss of ethane)


CC/C(C)=C/CCC=N
  C=C(CC)C1CCCN1   Ea = 245 ± 3 kJ/mol, energy change -16 ± 3 kJ/mol
  C=C/C=C(\C)CC.C=N   Ea = 325 ± 9 kJ/mol, energy change 102 ± 3 kJ/mol
  C#N.CC/C=C(\C)CC   Ea = 426 ± 3 kJ/mol, energy change 36 ± 3 kJ/mol  (loss of hydrogen cyanide)


CC(=N)C(Br)C(N)=O
  CC(=N)C(Br)C(=N)O   Ea = 204 ± 2 kJ/mol, energy change 57 ± 2 kJ/mol  ([1,3] hydrogen shift)
  C/C(N)=C/Br.N=C=O   Ea = 228 ± 2 kJ/mol, energy change 66 ± 2 kJ/mol  (loss of isocyanic acid)
  C=C1N[C@](N)(O)[C@H]1Br   Ea = 285 ± 3 kJ/mol, energy change 130 ± 2 kJ/mol
  C=C=N.N/C(O)=C\Br   Ea = 286 ± 2 kJ/mol, energy change 235 ± 2 kJ/mol
  C=C(N)C(Br)C(N)=O   Ea = 293 ± 2 kJ/mol, energy change 9 ± 2 kJ/mol  ([1,3] hydrogen shift)
  C.N#CC(Br)C(N)=O   Ea = 427 ± 2 kJ/mol, energy change 52 ± 2 kJ/mol  (loss of methane)